Calculated reactions, lowest barriers found (electronic energies, gas phase; relative to separate molecules; closed-shell steps only; from a machine-learned potential, ±0.9 kcal/mol)

{
 "reactant": "NCC(=O)OP.O=C1NCC1F",
 "reactions_kcal_mol": [
  {
   "product": "NCC(=O)OPNCC(F)C=O",
   "barrier": 55.2,
   "reaction_energy": -23.5
  }
 ]
}